Calculated relative energies of isomers, kJ/mol (gas phase, no zero-point energy; best shapes found; machine-learned potential, ±2 kJ/mol)

isomer,energy
O=C1C/C(=C/Br)CO1,0
BrCOc1ccco1,80
C#CCC(=O)OCBr,134
C#C/C=C(/O)OCBr,219
BrCOC1C=C=CO1,380

isomer,energy
CC(=O)Oc1ccc(C)o1,0
C=C/C=C\C(=O)OC(C)=O,31
CC(=O)O/C(C)=C\C=C=O,59
C=C1CC=C(OC(C)=O)O1,67
CC(=O)C=C=COC(C)=O,126